Loss of formic acid, calculated (electronic energies, gas phase; products apart; ±0.6 kcal/mol)

(reaction energy, barrier; kcal/mol)
C=NC(F)(CO)OCO → C/N=C(/F)CO.O=CO: -4.1, 46.1
CCN(CCO)C(O)O → CCNCCO.O=CO: 1.4, 34.3
C=NC(F)(CO)OCO → C/N=C(\F)CO.O=CO: -10.6, 38.9
CCCC(S)OC=O → CCCC=S.O=CO: 14.9, 28.1